Computed reactions and barriers (electronic energies, gas phase; products apart; closed-shell steps only; from a machine-learned potential, ±0.6 kcal/mol)

reactant: B[CH2:1][O:2][CH2:3]C(C)=[C:4](C)C
product: B[CH:1]=[O:2].CC(=[CH2:3])[CH:4](C)C
bonds: broken C1-H5, O2-C3; formed C4-H5
barrier: 36.5 kcal/mol
reaction energy: 10.6 kcal/mol

reactant: CC([CH2:4][O:3][CH2:2][BH2:1])=[C:5](C)C
product: CC(=[CH2:4])[C:5](C)(C)[BH2:1].[CH2:2]=[O:3]
bonds: broken B1-C2, O3-C4; formed B1-C5
barrier: 39.5 kcal/mol
reaction energy: 11.1 kcal/mol

reactant: BC[O:1][CH2:2]C(C)=C(C)[CH3:3]
product: BC[OH:1].CC(C(C)=[CH2:3])=[CH2:2]
bonds: broken O1-C2, C3-H4; formed O1-H4
barrier: 65.0 kcal/mol
reaction energy: 11.4 kcal/mol

reactant: CC(C)=C(C)[CH2:3]O[CH2:2][BH2:1]
product: CC(C)=C(C)[CH:3](O[CH3:2])[BH2:1]
bonds: broken B1-C2, C3-H4; formed B1-C3, C2-H4
barrier: 69.2 kcal/mol
reaction energy: -2.8 kcal/mol

---

reactant: O[Si@H]1OCCC[C@H:3]1[CH2:2][OH:1]
product: O[SiH]1OCCC[C:3]1=[CH2:2].[OH2:1]
bonds: broken O1-C2, C3-H4; formed O1-H4
barrier: 72.1 kcal/mol
reaction energy: 12.6 kcal/mol

---

reactant: N[C:1]1(F)C(=O)[CH2:2]1
product: [NH2+]=[C:1](F)C([O-])=[CH2:2]
bonds: broken C1-C2
barrier: 13.2 kcal/mol
reaction energy: -5.2 kcal/mol

reactant: N[C:1]1(F)[CH2:2][C:3]1=O
product: N[C:1](F)=[CH2:2].[O+]#[C-:3]
bonds: broken C1-C3, C2-C3
barrier: 28.0 kcal/mol
reaction energy: -25.2 kcal/mol

reactant: N[C:1]1([F:2])C[C:3]1=O
product: N[C:1]C[C:3](=O)[F:2]
bonds: broken C1-F2, C1-C3; formed F2-C3
barrier: 38.1 kcal/mol
reaction energy: -7.3 kcal/mol

reactant: N[C:1]1([F:2])C(=O)[CH2:3]1
product: N[C:1]1=[CH:3]C1=O.[FH:2]
bonds: broken C1-F2, C3-H4; formed F2-H4
barrier: 51.0 kcal/mol
reaction energy: 4.0 kcal/mol

---

reactant: O=[C:1]1[O:2][CH2:3][B:4]1C(P)Cl
product: [O+]#[C:1][BH-:4](C(P)Cl)[CH:3]=[O:2]
bonds: broken C1-O2, C3-H5; formed B4-H5
barrier: 26.2 kcal/mol
reaction energy: -5.9 kcal/mol

reactant: O=[C:1]1OC[B:2]1C(Cl)[PH2:3]
product: O=[CH:1]OC[B:2]1C(Cl)[PH:3]1
bonds: broken C1-B2, P3-H4; formed C1-H4, B2-P3
barrier: 27.2 kcal/mol
reaction energy: 3.2 kcal/mol

reactant: O=[C:1]1[O:2]C[B:3]1C(Cl)[PH2:4]
product: [O+]#[C:1][B-:3]1(C[OH:2])C(Cl)[PH:4]1
bonds: broken C1-O2, P4-H5; formed O2-H5, B3-P4
barrier: 37.7 kcal/mol
reaction energy: -11.2 kcal/mol

---

reactant: C=C(CN)C(=[CH2:1])[O:2][CH2:3][OH:4]
product: C=C(CN)C([CH3:1])=[O:2].[CH2:3]=[O:4]
bonds: broken O2-C3, O4-H5; formed C1-H5
barrier: 33.7 kcal/mol
reaction energy: 2.7 kcal/mol

reactant: C=C(CN)C(=C)[O:1][CH2:2][OH:3]
product: C=C(CN)C(=C)[OH:1].[CH2:2]=[O:3]
bonds: broken O1-C2, O3-H4; formed O1-H4
barrier: 50.6 kcal/mol
reaction energy: 15.1 kcal/mol

reactant: C=[C:1](C(OCO)=[CH2:4])[CH2:2][NH2:3]
product: C=[C:1]=C(OCO)[CH3:4].[CH2:2]=[NH:3]
bonds: broken C1-C2, N3-H5; formed C4-H5
barrier: 64.5 kcal/mol
reaction energy: 38.2 kcal/mol

reactant: C=C(OC[OH:3])[C:2](CN)=[CH2:1]
product: C=C1OC[O:3][CH2:1][CH:2]1CN
bonds: broken O3-H4; formed C1-O3, C2-H4
barrier: 70.2 kcal/mol
reaction energy: -7.3 kcal/mol

---

reactant: O=C(Cl)/N=C(\F)[N:1]1C=N[CH2:2]1
product: O=C(Cl)/N=C(F)/[N:1]=C/N=[CH2:2]
bonds: broken N1-C2
barrier: 24.5 kcal/mol
reaction energy: -8.6 kcal/mol

reactant: O=C(Cl)/N=C(\F)[N:1]1CN=[CH:2]1
product: [O-]/C(Cl)=N\C(F)=[N:1]/C[N+]#[CH:2]
bonds: broken N1-C2
barrier: 47.9 kcal/mol
reaction energy: 33.8 kcal/mol

reactant: O=C(Cl)/N=C(\F)[N:1]1[CH:2]=[N:3][CH2:4]1
product: O=C(Cl)/N=C(\F)[N:1]=[CH2:4].[CH:2]#[N:3]
bonds: broken N1-C2, N3-C4
barrier: 53.9 kcal/mol
reaction energy: 2.0 kcal/mol